[R]C[N+]#[C-]: calculated barriers against R (gas phase, electronic energies; closed-shell steps only; lowest routes found; machine-learned potential)

R = 4-cyanophenyl: [C-]#[N+]Cc1ccc(C#N)cc1 → N#Cc1ccc(C2C=N2)cc1

barrier, kJ/mol
[C-]#[N+]Cc1ccc(Cl)cc1 → Clc1ccc(C2C=N2)cc1: 239 ± 3
[C-]#[N+]Cc1cccs1 → C1=NC1c1cccs1: 239 ± 2
[C-]#[N+]Cc1ccc(C#N)cc1 → N#Cc1ccc(C2C=N2)cc1: 241 ± 3
[C-]#[N+]Cc1ccco1 → C1=NC1c1ccco1: 242 ± 2
[C-]#[N+]Cc1ccc(C(F)(F)F)cc1 → FC(F)(F)c1ccc(C2C=N2)cc1: 242 ± 4
[C-]#[N+]CC#CC → CC#CC1C=N1: 245 ± 2
[C-]#[N+]CC=O → O=CC1C=N1: 245 ± 1
[C-]#[N+]CC(C)=O → CC(=O)C1C=N1: 246 ± 2
[C-]#[N+]CC#C → C#CC1C=N1: 246 ± 1
[C-]#[N+]CC(=C)C → C=C(C)C1C=N1: 246 ± 2
[C-]#[N+]CS → SC1C=N1: 248 ± 1
[C-]#[N+]CC(=O)O → O=C(O)C1C=N1: 248 ± 2
[C-]#[N+]C[N+](=O)[O-] → O=[N+]([O-])C1C=N1: 248 ± 2
[C-]#[N+]CC(=O)OC → COC(=O)C1C=N1: 249 ± 2
[C-]#[N+]COC(F)(F)F → FC(F)(F)OC1C=N1: 249 ± 2
[C-]#[N+]CC#N → N#CC1C=N1: 249 ± 1
[C-]#[N+]COC(C)=O → CC(=O)OC1C=N1: 250 ± 2
[C-]#[N+]CF → FC1C=N1: 250 ± 1
[C-]#[N+]CC=C → C=CC1C=N1: 250 ± 1
[C-]#[N+]CSC → CSC1C=N1: 250 ± 1
[C-]#[N+]CC(N)=O → NC(=O)C1C=N1: 252 ± 2
[C-]#[N+]CCl → ClC1C=N1: 253 ± 1
[C-]#[N+]CS(C)(=O)=O → CS(=O)(=O)C1C=N1: 255 ± 2
[C-]#[N+]CBr → BrC1C=N1: 257 ± 1
[C-]#[N+]CCC(C)=O → CC(=O)CC1C=N1: 263 ± 2
[C-]#[N+]CCF → FCC1C=N1: 263 ± 1
[C-]#[N+]CC1CC1 → C1=NC1C1CC1: 264 ± 2
[C-]#[N+]CCCl → ClCC1C=N1: 264 ± 2
[C-]#[N+]C[SiH3] → [SiH3]C1C=N1: 264 ± 1
[C-]#[N+]CCOC → COCC1C=N1: 265 ± 2
[C-]#[N+]CCC#N → N#CCC1C=N1: 266 ± 2
[C-]#[N+]CC → CC1C=N1: 267 ± 1
[C-]#[N+]CC1CCC1 → C1=NC1C1CCC1: 267 ± 2
[C-]#[N+]CC1CO1 → C1=N[C@H]1[C@H]1CO1: 267 ± 2
[C-]#[N+]C[Si](C)(C)C → C[Si](C)(C)C1C=N1: 267 ± 2
[C-]#[N+]CCCO → OCCC1C=N1: 268 ± 2
[C-]#[N+]CB(O)O → OB(O)C1C=N1: 268 ± 2
[C-]#[N+]CCC → CCC1C=N1: 268 ± 1
[C-]#[N+]CP(C)C → CP(C)C1C=N1: 268 ± 2
[C-]#[N+]CC(F)F → FC(F)C1C=N1: 268 ± 2
[C-]#[N+]CC(F)(F)F → FC(F)(F)C1C=N1: 269 ± 2
[C-]#[N+]CC(C)C → CC(C)C1C=N1: 269 ± 2
[C-]#[N+]CCc1ccccc1 → C1=NC1Cc1ccccc1: 270 ± 3
[C-]#[N+]CCO → OCC1C=N1: 270 ± 1
[C-]#[N+]CCN → NCC1C=N1: 271 ± 2
[C-]#[N+]CCC(=O)O → O=C(O)CC1C=N1: 271 ± 2
[C-]#[N+]CC(C)(C)C → CC(C)(C)C1C=N1: 271 ± 2
[C-]#[N+]C → C1=NC1: 277 ± 1